Computed activation energies (electronic energies, gas phase; machine-learned potential, ±0.5 kcal/mol)

Reactions of OC1NNP1F
* NNP(F)C=O, barrier 40 kcal/mol
* N=CO.N=PF, barrier 43 kcal/mol
* O/C=N\NPF, barrier 52 kcal/mol